Isomers by computed energy, kcal/mol (gas phase, electronic energies; best shapes found; from a machine-learned potential, ±0.7 kcal/mol)

| isomer | energy |
|---|---|
| C[SiH2]OCN/C=C(/C)BN | 0 |
| C[SiH2]OCNCC(C)B=N | 13 |
| C[SiH2]OCNCC1(C)BN1 | 44 |